Computed reactions, easiest found (gas phase, electronic energies; products apart, ions in contact; closed-shell steps only)

# NS/N=N\C1(O)CC1

| product | barrier (kJ/mol) | reaction energy (kJ/mol) |
|---|---|---|
| N#N.N[S-].[OH+]=C1CC1 | 123 ± 9 | +56 ± 9 |

---

# FC1(Cl)CC=CC1

| product | barrier (kJ/mol) | reaction energy (kJ/mol) |
|---|---|---|
| Cl.FC1=CC=CC1 | 231 ± 2 | +77 ± 2 |
| ClC1=CC=CC1.F | 262 ± 2 | +49 ± 2 |
| FC1(Cl)C=CC=C1.[H][H] | 312 ± 2 | +169 ± 2 |

---

# C1=NN=NN=1

| product | barrier (kJ/mol) | reaction energy (kJ/mol) |
|---|---|---|
| N#C[N-][N+]#N | 14 ± 2 | -344 ± 2 |